Calculated reactions and barriers (gas phase, electronic energies; ±3 kJ/mol)

O=NCC(S)C1=C2C[N:2]2[O:1]1 → O=NCC(S)C(C1=[N:2]C1)=[O:1] (ring opening): broken O1–N2; Ea = 21 kJ/mol, ΔE = -342 kJ/mol

O=NCC(S)C1=C2[N:2]([O:1]1)[CH2:3]2 → O=NCC(S)C(C1=[CH:3][NH:2]1)=[O:1] (rearrangement): broken O1–N2, C3–H4; formed N2–H4; Ea = 123 kJ/mol, ΔE = -213 kJ/mol